Easiest reactions found, calculated (electronic energies, gas phase; relative to separate molecules; machine-learned potential, ±0.8 kcal/mol)

# C#CN1CS1.C/C=C(\O)CS

| product | barrier (kcal/mol) | reaction energy (kcal/mol) | kind |
|---|---|---|---|
| CC(/C=C/N1CS1)C(=O)CS | 29 | -52 | addition |
| C=CC(O)(CS)C(=C)N1CS1 | 37 | -40 | addition |